Addition: 10 computed examples (gas phase, no zero-point energy; relative to separate molecules; closed-shell steps only; ±0.8 kcal/mol)

barrier, reaction energy in kcal/mol
BC.ClCOc1ccccc1>>CB[C@H]1C=C[C@H](OCCl)C=C1  36.0  +2.8
N=C(Br)CO.O=C1CN2ON=C12>>OC/C(Br)=N\C1(O)CN2ON=C21  36.7  -5.7
C=CO.ClCc1ccccc1>>O=CCC1C=CC=C(CCl)C1  44.0  +1.1
BC(N)CNC.S=C=CC(=S)Br>>BC(N)CNCC(=S)/C=C(\S)Br  46.8  -21.0
C=CO.Fc1ccc(CCl)cc1>>O=CCC1(CCl)C=CC(F)=CC1  47.6  +1.4
CSS/C=C\O.N=C(Cl)C1CN1>>CSSC[C@@H](O)N1C[C@H]1C(=N)Cl  48.2  -17.8
C1=CCC=C1.ClCC1CC1>>ClC[C@@H]1C[C@H]1[C@H]1C=CCC1  56.9  -19.9
C=CO.Cc1ccc(CCl)cc1>>C=C(O)C1C=C(C)CC=C1CCl  60.3  +5.5
C=CC=C.ClCc1ccccc1>>C=CC(=C)C1C=CCC=C1CCl  67.7  +9.1
C=COC.CCCl>>C[OH+][CH-]CCCCl  96.8  +60.7